Isomers by computed energy, kcal/mol (gas phase, no zero-point energy; best shapes found; ±0.6 kcal/mol)

| isomer | energy |
|---|---|
| COC1(Cl)CCC(N)=N1 | 0 |
| COC1(Cl)CCC(=N)N1 | 4 |
| CN/C(N)=C\CC(=O)Cl | 10 |
| COC1(Cl)CC=C(N)N1 | 14 |
| COC1(Cl)CC=C([NH-])[NH2+]1 | 57 |

---

| isomer | energy |
|---|---|
| CNC(F)C=O | 0 |
| COC(F)C=N | 7 |
| CO/C(F)=C\N | 12 |

---

| isomer | energy |
|---|---|
| CCC(C)(C)[SiH](C)N | 0 |
| C[SiH2]C(C)(C)CCN | 31 |
| C[SiH2]C(N)CC(C)C | 33 |

---

| isomer | energy |
|---|---|
| COC1=C[C@@H](N(C)C)[C@H](C)O1 | 0 |
| CO/C=C/C(CC=O)N(C)C | 11 |
| C=COC(/C=C/N(C)C)OC | 20 |
| COC1C=C(N(C)C)C[CH-][OH+]1 | 82 |

---

| isomer | energy |
|---|---|
| C/C=C(\C)[Si](C)(C)F | 0 |
| C[C@@H]1[C@@H](C)[Si@H](C)[C@H]1F | 64 |
| C/C=C(\C)[SiH](C)CF | 64 |

---

| isomer | energy |
|---|---|
| O=CCC=C=C/C=C\CCO | 0 |
| C#C/C=C\C(CC=O)CCO | 3 |
| C=COC=C=C/C=C\CCO | 21 |
| C#CC(/C=C\CCO)OC=C | 25 |
| CC1C=C=C(/C=C\CCO)O1 | 30 |

---

| isomer | energy |
|---|---|
| C=CC(CC=O)C1CCC1 | 0 |
| C=COC/C=C/C1CCC1 | 18 |
| C/C=[O+]/[CH-]/C=C/C1CCC1 | 55 |

---

| isomer | energy |
|---|---|
| C=COC/C=C\ON=O | 0 |
| C=COC/C=C\[N+](=O)[O-] | 0 |
| C=CO/C=C/C=[N+](/[O-])O | 6 |
| C=COCC=C=[N+]([O-])O | 39 |

---

| isomer | energy |
|---|---|
| NN(C=O)[SiH2]N1CC1 | 0 |
| N/N=C/O[SiH2]N1CC1 | 3 |
| CC/N=[SiH]/N(N)C=O | 5 |
| NN1[SiH2]N2C[C@@H]2[C@H]1O | 19 |
| [NH3+]N(C=O)[SiH-]N1CC1 | 52 |

---

| isomer | energy |
|---|---|
| N#CC1=CC(CO)CCO1 | 0 |
| N#C/C=C/C(CO)CC=O | 3 |
| C=COC(C#N)/C=C/CO | 27 |
| O=CCN=C=C/C=C/CO | 35 |
| C/C=[O+]\[C-](C#N)/C=C/CO | 57 |